Calculated relative energies of isomers, kJ/mol (gas phase, no zero-point energy; best shapes found; ±2 kJ/mol)

isomer,energy
O=C(CCCO)O[SiH3],0
OC[C@H]1C[C@H](O)O[SiH2]1,21
CC([SiH3])COC(=O)O,76
O=C(O)CC([SiH3])CO,94
OC1(O)CC([SiH3])CO1,123
OCC([SiH3])C=C(O)O,204

isomer,energy
C/N=C(/F)COCBr,0
C=C(F)N(C)COBr,124
C=C(F)N(C)OCBr,147

isomer,energy
CC(C)=N/C(Br)=C(/C)S,0
CC(C)=N/C(Br)=C(\C)S,5
CC(=S)/C(Br)=N\C(C)C,14
CC1(C)N=C(Br)C1(C)S,20
CC1(C)N[C@]2(Br)S[C@]12C,42

isomer,energy
CC#CC(=C=S)CCC,0
CC#C[C@]1(C=S)C[C@@H]1C,11
C=C=C=C(C=S)CCC,19

isomer,energy
C=CC(CO)CC(C)=O,0
C=CC(CO)CCC=O,31
C=C[C@H](CO)C[C@@H]1CO1,124

isomer,energy
NC(=O)CP,0
N=C(O)CP,47
N/C(O)=C\P,77